Computed reactant, transition state and product (gas phase, no zero-point energy; machine-learned potential, ±3 kJ/mol)

C=COC([SiH3])(CC)/N=C(/C)Cl → CC/C([SiH3])=N/C(C)(Cl)CC=O ([3,3] sigmatropic shift)

Start (Å)
C 0.36 -0.82 2.64
C 1.46 -0.72 1.89
O 1.57 -0.49 0.56
C 0.38 -0.46 -0.24
Si -0.47 -2.20 -0.16
C 0.91 -0.22 -1.66
C 1.68 1.08 -1.82
N -0.40 0.68 0.19
C -1.55 0.98 -0.21
C -2.30 2.18 0.24
Cl -2.47 0.02 -1.41
H -0.64 -0.66 2.27
H 0.49 -1.04 3.68
H 2.45 -0.84 2.32
H 0.53 -3.13 0.39
H -0.78 -2.60 -1.55
H -1.70 -2.21 0.65
H 0.06 -0.25 -2.35
H 1.55 -1.07 -1.91
H 2.55 1.10 -1.16
H 1.06 1.94 -1.60
H 2.04 1.18 -2.85
H -1.70 2.73 0.97
H -2.53 2.82 -0.61
H -3.25 1.87 0.69

Saddle point (Å), 134 kJ/mol above the start
C -0.68 -0.44 2.19
C 0.63 -0.41 1.76
O 1.05 -1.09 0.75
C 0.21 -0.44 -0.91
Si -0.47 -2.21 -1.14
C 1.45 -0.16 -1.72
C 2.29 1.00 -1.21
N -0.40 0.65 -0.43
C -1.49 0.67 0.27
C -1.99 1.94 0.87
Cl -2.85 -0.46 -0.08
H -1.33 -1.25 1.89
H -0.97 0.17 3.04
H 1.31 0.33 2.18
H 0.72 -3.01 -1.47
H -1.38 -2.24 -2.31
H -1.15 -2.78 0.03
H 1.10 0.05 -2.74
H 2.04 -1.07 -1.78
H 2.66 0.77 -0.21
H 1.72 1.92 -1.16
H 3.15 1.15 -1.86
H -1.15 2.55 1.17
H -2.56 2.48 0.10
H -2.65 1.74 1.71

Product (Å), -55 kJ/mol from the start
C -0.61 -0.38 2.10
C 0.76 0.13 2.48
O 1.70 -0.60 2.70
C 0.04 -0.48 -1.12
Si -1.06 -1.93 -1.75
C 1.29 -0.31 -1.95
C 2.22 0.80 -1.50
N -0.10 0.30 -0.13
C -1.13 0.33 0.84
C -1.55 1.77 1.09
Cl -2.68 -0.56 0.36
H -0.54 -1.45 1.92
H -1.30 -0.19 2.92
H 0.87 1.22 2.58
H -0.21 -2.56 -2.78
H -2.29 -1.47 -2.41
H -1.33 -2.94 -0.71
H 0.98 -0.16 -2.99
H 1.81 -1.27 -1.96
H 2.58 0.62 -0.49
H 1.70 1.76 -1.50
H 3.07 0.86 -2.17
H -0.69 2.35 1.41
H -1.93 2.20 0.16
H -2.33 1.81 1.85

Bond lengths, start to saddle to product (Å; atoms in order): O3-C4 1.43, 1.97, 4.17; C1-C9 3.87, 2.36, 1.53


COc1ccc([SiH2]Cl)cc1 → COC1=CC=C=CC1[SiH2]Cl ([1,5] shift of a group)

Start (Å)
Si 0.82 2.61 -1.98
Cl 2.85 2.88 -2.23
C 0.51 1.10 -0.98
C -0.48 1.12 0.01
C -0.79 -0.02 0.76
C -0.08 -1.19 0.53
O -0.29 -2.35 1.21
C -1.29 -2.35 2.21
C 0.92 -1.23 -0.44
C 1.20 -0.10 -1.18
H 0.26 2.53 -3.34
H 0.27 3.79 -1.29
H -1.03 2.03 0.21
H -1.55 0.04 1.52
H -1.30 -3.35 2.62
H -2.27 -2.12 1.78
H -1.06 -1.63 2.99
H 1.46 -2.16 -0.59
H 1.99 -0.15 -1.92

Saddle point (Å), 378 kJ/mol above the start
Si 1.30 1.30 -1.09
Cl 3.05 1.00 -0.02
C -1.18 0.68 -2.09
C -1.81 0.58 -0.81
C -1.29 -0.02 0.33
C -0.06 -0.68 0.26
O 0.54 -1.32 1.28
C -0.07 -1.23 2.56
C 0.63 -0.70 -0.97
C 0.03 -0.05 -2.11
H 1.79 1.92 -2.32
H 0.40 2.09 -0.27
H -2.81 1.00 -0.71
H -1.85 -0.00 1.26
H 0.59 -1.76 3.24
H -1.05 -1.69 2.56
H -0.16 -0.19 2.87
H 1.50 -1.34 -1.05
H 0.58 -0.14 -3.04

Product (Å), 319 kJ/mol from the start
Si 2.07 0.73 -0.92
Cl 3.59 -0.18 0.11
C -1.60 -0.00 -2.05
C -2.30 -0.36 -0.96
C -1.61 -0.13 0.30
C -0.26 -0.26 0.25
O 0.56 -0.33 1.33
C -0.05 -0.30 2.61
C 0.54 -0.37 -1.03
C -0.28 0.16 -2.19
H 2.56 0.95 -2.29
H 1.75 2.00 -0.26
H -3.20 -0.95 -0.99
H -2.14 -0.05 1.24
H 0.77 -0.38 3.32
H -0.74 -1.14 2.73
H -0.58 0.64 2.76
H 0.92 -1.39 -1.12
H 0.16 0.81 -2.93

Bond lengths, start to saddle to product (Å; atoms in order): Si1-C3 1.84, 2.75, 3.91; Si1-C9 4.14, 2.12, 1.89